Calculated start, saddle point and product (gas phase, no zero-point energy; from a machine-learned potential, ±0.6 kcal/mol)

CO[C@@](C)(S)C[C@H]1C=NC1 → CC(=S)CC1C=NC1.CO (loss of methanol)

Reactant (Å):
C -2.71 0.21 0.04
O -1.33 0.06 -0.24
C -0.44 0.39 0.81
C -0.70 1.77 1.39
S -0.59 -0.78 2.23
C 0.95 0.35 0.18
C 1.33 -0.95 -0.50
C 0.72 -1.27 -1.85
N 1.79 -1.25 -2.57
C 2.62 -0.92 -1.37
H -2.99 1.27 0.08
H -2.98 -0.27 0.98
H -3.24 -0.27 -0.78
H -1.66 1.82 1.91
H 0.08 2.02 2.10
H -0.70 2.50 0.58
H -0.37 -1.89 1.53
H 1.68 0.56 0.96
H 0.99 1.16 -0.55
H 1.31 -1.79 0.20
H -0.29 -1.46 -2.19
H 3.09 0.06 -1.46
H 3.37 -1.67 -1.16

Transition state (Å), 39 kcal/mol above it:
C -2.70 0.17 0.02
O -1.37 -0.37 0.01
C -0.31 0.26 1.01
C -0.77 1.62 1.50
S -0.40 -1.07 2.21
C 0.97 0.37 0.20
C 1.45 -0.91 -0.47
C 0.85 -1.29 -1.80
N 1.90 -1.18 -2.55
C 2.71 -0.77 -1.36
H -2.67 1.20 -0.34
H -3.12 0.12 1.02
H -3.28 -0.44 -0.66
H -1.69 1.55 2.06
H 0.00 1.98 2.17
H -0.87 2.33 0.68
H -1.30 -1.24 0.75
H 1.74 0.70 0.90
H 0.84 1.15 -0.56
H 1.49 -1.72 0.26
H -0.14 -1.59 -2.13
H 3.10 0.24 -1.46
H 3.52 -1.46 -1.15

Product (Å), at 10 kcal/mol:
C -3.10 0.46 -1.37
O -1.93 -0.01 -0.71
C 0.06 0.07 1.62
C -0.59 1.34 2.07
S -0.46 -1.39 2.12
C 1.21 0.27 0.68
C 1.78 -0.96 0.02
C 1.03 -1.52 -1.16
N 1.90 -1.31 -2.09
C 2.84 -0.71 -1.09
H -2.76 0.93 -2.29
H -3.63 1.20 -0.77
H -3.78 -0.35 -1.62
H -1.36 1.15 2.81
H 0.16 2.02 2.48
H -1.03 1.83 1.20
H -2.20 -0.50 0.07
H 2.00 0.78 1.25
H 0.89 0.99 -0.08
H 2.07 -1.71 0.76
H 0.05 -1.96 -1.28
H 3.05 0.34 -1.31
H 3.77 -1.27 -1.00

Changing bonds at start, saddle and product (Å; atoms numbered as listed): O2–C3 1.41, 1.59, 3.07; S5–H17 1.34, 1.73, 2.83; O2–H17 2.80, 1.15, 0.96


C=C=N/C(C)=C\C(C)N → C=C1N=C(C)[C@@H]1[C@H](C)N (ring closure (ring of 4))

Reactant (Å):
C -0.36 -2.83 0.40
C 0.36 -1.75 0.62
N 1.03 -0.78 0.91
C 1.35 0.31 0.04
C 2.83 0.45 -0.14
C 0.45 1.14 -0.48
C -1.06 1.12 -0.38
C -1.59 0.98 1.05
N -1.71 0.11 -1.23
H -1.42 -2.81 0.60
H 0.10 -3.73 0.03
H 3.26 -0.46 -0.54
H 3.31 0.64 0.82
H 3.05 1.28 -0.81
H 0.87 1.95 -1.07
H -1.40 2.08 -0.75
H -1.45 -0.03 1.43
H -2.65 1.20 1.05
H -1.08 1.67 1.72
H -1.35 -0.81 -1.02
H -1.48 0.29 -2.20

Transition state (Å), 38 kcal/mol above it:
C -0.05 -2.61 0.05
C 0.37 -1.41 0.43
N 1.20 -0.69 1.13
C 1.44 0.26 0.20
C 2.78 0.91 0.10
C 0.35 0.40 -0.68
C -1.06 0.86 -0.30
C -1.50 0.68 1.14
N -2.10 0.30 -1.17
H -0.93 -2.73 -0.55
H 0.52 -3.48 0.33
H 3.52 0.22 -0.30
H 3.11 1.19 1.10
H 2.75 1.80 -0.53
H 0.58 0.73 -1.69
H -1.06 1.94 -0.50
H -1.69 -0.37 1.37
H -2.42 1.23 1.30
H -0.74 1.04 1.84
H -2.13 -0.70 -1.05
H -1.86 0.47 -2.14

Product (Å), at -8 kcal/mol:
C -0.29 -2.63 -0.02
C 0.39 -1.49 0.05
N 1.47 -1.12 0.92
C 1.54 0.05 0.35
C 2.47 1.16 0.65
C 0.42 -0.14 -0.66
C -0.81 0.77 -0.56
C -1.27 0.96 0.88
N -1.94 0.28 -1.35
H -1.08 -2.77 -0.75
H -0.06 -3.44 0.66
H 3.08 1.39 -0.23
H 3.12 0.88 1.48
H 1.91 2.06 0.91
H 0.76 -0.19 -1.70
H -0.53 1.74 -0.97
H -1.53 -0.00 1.33
H -2.16 1.59 0.89
H -0.50 1.42 1.49
H -2.24 -0.61 -0.99
H -1.66 0.13 -2.31

Changing bonds at start, saddle and product (Å; atoms numbered as listed): C2–C6 3.10, 2.13, 1.53


C=CN(C#N)C(=O)O → C/C=N/C#N.O=C=O (loss of carbon dioxide)

Reactant (Å):
O 1.81 0.95 0.27
C 1.17 0.64 -0.85
O 1.52 0.99 -1.93
N 0.02 -0.18 -0.68
C -0.56 -0.58 0.56
C -0.74 0.22 1.60
C -0.52 -0.71 -1.80
N -1.02 -1.20 -2.71
H 1.41 0.50 1.03
H -0.87 -1.62 0.57
H -0.51 1.28 1.57
H -1.16 -0.18 2.51

Transition state (Å), 30 kcal/mol above it:
O 0.27 -0.06 1.91
C -0.86 -0.18 1.40
O -1.97 -0.37 1.76
N -0.74 -0.13 -0.23
C 0.44 0.03 -0.83
C 1.47 0.72 -0.19
C -1.73 -0.77 -0.89
N -2.57 -1.31 -1.48
H 1.17 0.17 0.96
H 0.59 -0.52 -1.76
H 1.22 1.69 0.24
H 2.45 0.66 -0.63

Product (Å), at -21 kcal/mol:
O 0.00 -0.17 2.75
C -1.11 -0.39 2.51
O -2.23 -0.61 2.29
N -0.59 -0.40 -0.41
C 0.38 0.16 -1.05
C 1.53 0.74 -0.33
C -1.60 -0.91 -1.14
N -2.51 -1.37 -1.70
H 1.44 0.60 0.74
H 0.36 0.21 -2.14
H 1.60 1.81 -0.56
H 2.45 0.28 -0.69

Changing bonds at start, saddle and product (Å; atoms numbered as listed): O1–H9 0.97, 1.32, 2.59; C2–N4 1.42, 1.63, 2.96; C6–H9 2.25, 1.31, 1.09